Addition, calculated barrier and reaction energy (gas phase, electronic energies; relative to separate molecules; closed-shell steps only; machine-learned potential, ±0.8 kcal/mol)

barrier, reaction energy in kcal/mol
C1=NC=NCN1.COCC(C)=S>>COCC(C)([S-])N1C=NC=[NH+]C1  4  -3
N=C1OC1=N.OC(Cl)=C=S>>N=C1OC1(N)C(=S)C(=O)Cl  12  -54
B1CC2=NNC=C12.CC1=CC=CC1>>C[C@H]1C=C[C@H](B2CC3=NNC=C23)C1  14  -27
C#CC(O)NS.ClC=C=C1CN1>>C=C(/C(=C\Cl)C1=NC1)C(O)NS  25  -66
C=C1CC[SiH2]1.ONC/C=C\Br>>ON/C=C/[C@H](Br)C[C@H]1CC[SiH2]1  31  -30
C=CC/C=N\C.C=C[C@]12C[C@H]1O2>>C=CC[C@H](N=C)[C@H](C)[C@]12C[C@H]1O2  34  -26
N#CC#COO.NSC1=NCS1>>N#C/C(=C\OO)C1(SN)N=CS1  34  -47
C/C(C=O)=C\Cl.FNC1C=C1>>C[C@](C=O)(CCl)[C@H]1C=C1NF  34  -21
CC1=C(N)SC1.O=CC(O)Cl>>C=C1CS[C@]1(N)[C@@H](O)[C@@H](O)Cl  39  -16
C=C1CN1CC.NN1COC1Cl>>CCN1C[C@]1(C)NN1CO[C@@H]1Cl  52  -30
CC/C=N/C=O.OOC(O)CS>>CCC/N=C\O[C@H](S)[C@H](O)OO  61  0
CC1C(=S)N1C.Oc1cnco1>>CN1C(=S)[C@H]1C[C@@]1(O)C=NCO1  63  -12
C1CSO1.C=CN=C=O>>O=C/N=C\CC1CSO1  65  -10
C=C(C)NC=N.FC1=C(N2OO2)C=CO1>>C=C(C)N(C=N)C1COC(F)=C1N1OO1  68  -3
C#CC(O)(O)O.C=CCNSC>>CSNCCCC#CC(O)(O)O  86  -29